Calculated reaction energies (gas phase, electronic energies; reactants and products apart; closed-shell steps only; machine-learned potential, ±0.02 eV)

product, reaction energy (eV)

# C=C[C@@H]1C[C@H]2O[C@@](NC)(O1)O2
C=CC(CC=O)OC(=O)NC	-1.33
C=CC(O)CC1OC(=NC)O1	+0.12
# C=C=C[C@@]12C[C@@H]1[SiH2]2
C#C/C=C1/CC1[SiH3]	-0.11
C=C/C=C1/CC=[SiH]1	-0.59
C=C=CC(=C)C=[SiH2]	-0.14
C#CC.C1C2=C1[SiH2]2	+2.57
# C[C@@]1(Br)CO[C@H]1O
CC(Br)(C=O)CO	-0.57
C[C@@]1(CBr)O[C@H]1O	+0.10
C=C(C)Br.O=CO	-0.32  (retro-[2+2] cycloaddition)
C/C(Br)=C\O.C=O	+0.84  (retro-[2+2] cycloaddition)
Br.C=C1COC1O	+1.11  (loss of hydrogen bromide)
Br.CC1=COC1O	+1.13  (loss of hydrogen bromide)
CC(Br)COC=O	-0.98
# O=C1CC2CN12
C=CCN=C=O	-1.23
C1=NC1.C=C=O	+1.55  (retro-[2+2] cycloaddition)
O=CCC1C=N1	+0.56
C=CN=C.[C-]#[O+]	-0.23  (loss of carbon monoxide)
OC1=CC2CN12	+1.15  ([1,3] hydrogen shift)
# C=CP/C(Br)=C\O
C[C@@H]1P[C@]1(Br)C=O	-0.35
C=C.O=CC(=P)Br	+0.93  (loss of ethylene)
CC1OC=C(Br)P1	-0.41
C=C[PH](Br)=C=CO	+0.72  ([1,2] shift of a group)
Br.C=CP=C=CO	+1.17  (loss of hydrogen bromide)
BrC1=COCCP1	-0.48
# CC1=C(O)N1O.CSNC(C)=O
CSN[C@@](C)(O)[C@]1(C)C(=O)N1O	-1.11  (addition)
# COC1(N)OCNC1=C(C)C
COC(=N)C(NCO)=C(C)C	+0.07
C=NC(=C(C)C)C(N)(O)OC	+0.57
C=C(C)C1=C(OC)OCN1.N	+1.03  (loss of ammonia)
# C=C(C)C(Br)C(=S)CN
CC1(C)S/C(=C/N)C1Br	-0.40
C=C(C)/C(Br)=C(\S)CN	+0.02
CC1(C)NCC(=S)C1Br	-0.61
C=C1CS[C@@H](CN)[C@@H]1Br	-0.63
C=C(C)C(Br)C=S.C=N	+1.12